Lowest calculated barriers found (electronic energies, gas phase; reactants and products apart; closed-shell steps only; from a machine-learned potential)

**CB1OCCC1=O**
  C[BH-]1[O+]=CCC1=O   energy change 37 ± 1 kcal/mol, activation energy 63 ± 1 kcal/mol
  CBOCC=C=O   energy change 23 ± 1 kcal/mol, activation energy 66 ± 1 kcal/mol
  CB1OCC=C1O   energy change 0 ± 1 kcal/mol, activation energy 70 ± 1 kcal/mol
  C=COB(C)C=O   energy change 24 ± 1 kcal/mol, activation energy 72 ± 2 kcal/mol
  C=CC(=O)B(C)O   energy change 3 ± 1 kcal/mol, activation energy 86 ± 1 kcal/mol
**NC(=O)ON1CC(O)CC1=O**
  NC(=O)O.O=C1CC(O)C=N1   energy change -15 ± 1 kcal/mol, activation energy 50 ± 1 kcal/mol
  N=C=O.O=C1CC(O)CN1O   energy change 22 ± 1 kcal/mol, activation energy 54 ± 1 kcal/mol
  N=C(O)ON1CC(O)CC1=O   energy change 22 ± 1 kcal/mol, activation energy 57 ± 1 kcal/mol
  N[C@@]1(O)OC2=C[C@@H](O)CN2O1   energy change 39 ± 1 kcal/mol, activation energy 61 ± 1 kcal/mol
  NC(=O)ON1CC=CC1=O.O   energy change 15 ± 1 kcal/mol, activation energy 66 ± 1 kcal/mol
  CN(OC(N)=O)C(=O)CC=O   energy change 12 ± 1 kcal/mol, activation energy 91 ± 1 kcal/mol
  CC(=O)N(CC=O)OC(N)=O   energy change 11 ± 1 kcal/mol, activation energy 91 ± 1 kcal/mol
**CCOCP1CN1**
  [CH2-]/[NH+]=P/COCC   energy change 14 ± 1 kcal/mol, activation energy 34 ± 1 kcal/mol
  [CH2-]/[NH+]=P\COCC   energy change 13 ± 1 kcal/mol, activation energy 34 ± 1 kcal/mol
  CCO/C=P/CN   energy change -1 ± 1 kcal/mol, activation energy 66 ± 2 kcal/mol
  C=C.OCP1CN1   energy change 20 ± 1 kcal/mol, activation energy 71 ± 1 kcal/mol
**C#CC(=N)Br.CC(=S)/N=C/N**
  CC1=NC(N)C(C(=N)Br)=CS1   energy change -51 ± 1 kcal/mol, activation energy 10 ± 1 kcal/mol
  CC1=NC(N)C=C(C(=N)Br)S1   energy change -47 ± 1 kcal/mol, activation energy 17 ± 1 kcal/mol
  C#C[C@@]1(Br)N[C@H](N)N=C(C)S1   energy change -16 ± 1 kcal/mol, activation energy 17 ± 1 kcal/mol
  C#C[C@@]1(Br)NSC(C)=N[C@H]1N   energy change -10 ± 1 kcal/mol, activation energy 25 ± 1 kcal/mol